Calculated barriers (gas phase, electronic energies; relative to separate molecules; ±0.04 eV)

# C=C=CNCN.O=NCC1=CPS1
→ C=C(/C=N/CN)C1(CN=O)CPS1: activation energy 1.04 eV
→ C#C[C@@H](NCN)[C@@]1(CN=O)CPS1: activation energy 1.44 eV